Calculated reactions (gas phase, electronic energies; relative to separate molecules; closed-shell steps only)

Reactions of C=C(Cl)C1=CC(Br)CCO1
- C=C.C=C(Cl)C(=O)/C=C/Br: activation energy 241 ± 3 kJ/mol  (retro-[4+2] cycloaddition)
- C=C(Cl)[C-]1CC(Br)CC=[O+]1: activation energy 253 ± 3 kJ/mol  (hydrogen shift)
- C=C=C1OCC[C@H](Br)[C@H]1Cl: activation energy 294 ± 9 kJ/mol  ([1,3] shift of a group)
- C=CC(Br)/C=C(\O)C(=C)Cl: activation energy 332 ± 3 kJ/mol
- C#CC1=CC(Br)CCO1.Cl: activation energy 338 ± 3 kJ/mol  (loss of hydrogen chloride)
- C/C(Cl)=C1\C=C(Br)CCO1: activation energy 353 ± 3 kJ/mol  ([1,5] hydrogen shift)
- C/C(Cl)=C1/OC[C@H]2[C@H](Br)[C@@H]12: activation energy 428 ± 3 kJ/mol

Reactions of C1=COCN1.CSN(C)C=N
- CSN(C)C(N)N1C=COC1: activation energy 160 ± 3 kJ/mol  (addition)
- CSN(C)/C=N/C1COCN1: activation energy 227 ± 3 kJ/mol  (addition)

Reactions of C=CC(C)(C)C(C)=O
- CC1CC(=O)C1(C)C: activation energy 288 ± 8 kJ/mol
- C=CC(C)(C)C(=C)O: activation energy 288 ± 1 kJ/mol  ([1,3] hydrogen shift)
- C=C=O.CC=C(C)C: activation energy 290 ± 1 kJ/mol  (loss of ketene)
- CC1(C)CCCC1=O: activation energy 297 ± 8 kJ/mol
- CC1(C)[C@H]2CO[C@]21C: activation energy 326 ± 9 kJ/mol

Reactions of CO/C(C)=C1/CNC(C)S1
- C/C=N/C/C(S)=C(\C)OC: activation energy 176 ± 3 kJ/mol
- C/C=N/CC(=S)C(C)OC: activation energy 255 ± 3 kJ/mol
- C=CNCC(=S)C(C)OC: activation energy 276 ± 3 kJ/mol
- C=NC(C)S/C=C(\C)OC: activation energy 319 ± 3 kJ/mol
- C=CS/C(CN)=C(/C)OC: activation energy 342 ± 3 kJ/mol
- C=C=C1CNC(C)S1.CO: activation energy 345 ± 3 kJ/mol  (loss of methanol)

Reactions of C=C(C#CF)[C@]1(Cl)C[C@@H]1C
- C=CC/C(Cl)=C(\C)C#CF: activation energy 155 ± 3 kJ/mol
- C=CC/C(Cl)=C(/C)C#CF: activation energy 215 ± 3 kJ/mol
- C=C1/C(=C\F)C[C@H]2C[C@@]12Cl: activation energy 225 ± 9 kJ/mol
- CC1=C=C(F)[C@@H]2[C@H](C)[C@]12Cl: activation energy 501 ± 3 kJ/mol

Reactions of N#COC1=C(Cl)CO1
- C=C(Cl)C(=O)OC#N: activation energy 94 ± 2 kJ/mol  (ring opening)